Substituent effects on [R]C(N)(O)CC#N (loss of ammonia), calculated (gas phase, electronic energies; lowest routes found; ±3 kJ/mol)

R = acetoxy: CC(=O)OC(N)(O)CC#N → CC(=O)OC(=O)CC#N.N

barrier, kJ/mol
CP(C)C(N)(O)CC#N → CP(C)C(=O)CC#N.N: 163
N#CCC(N)(O)c1ccccc1 → N.N#CCC(=O)c1ccccc1: 166
N#CCC(N)(O)C(F)F → N.N#CCC(=O)C(F)F: 169
CC(=O)OC(N)(O)CC#N → CC(=O)OC(=O)CC#N.N: 170
N#CCC(N)(O)C1CCC1 → N.N#CCC(=O)C1CCC1: 174
CN(C)C(N)(O)CC#N → CN(C)C(=O)CC#N.N: 174
N#CCC(N)O → N.N#CCC=O: 174
CS(=O)C(N)(O)CC#N → CS(=O)C(=O)CC#N.N: 189